[1,2] shift of a group, calculated (gas phase, electronic energies; closed-shell steps only; machine-learned potential)

(barrier; kcal/mol)
O=NC(O)P(F)F | [O-]/[N+](=C/O)P(F)F | 31.9 ± 0.6
[O-]C1=C=[NH+]CO1 | O=C=C1NCO1 | 61.0 ± 0.4
C[C@@H]1CNP[C@@H]1C | CC1C[PH](=N)C1C | 81.1 ± 2.1
O/C=C(\O)SCBr | [CH2-][S+](Br)/C(O)=C/O | 36.7 ± 0.5
CP1CCC(=S)CN1O | CP1(O)=NCC(=S)CC1 | 49.5 ± 2.1
CN1CCC1(F)N=O | CN1CCC(F)=[N+]1[O-] | 49.6 ± 2.1
B/C(=N\C)C1(C)CC1 | C[N+]#C[BH2-]C1(C)CC1 | 21.5 ± 0.6
C/[S+]=C(/CF)OC(C)(C)C | C/[S+]=C(/CF)[O+](C)[C-](C)C | 114.0 ± 2.1
C=CC(SC)N(O)P | C=CC(N=[PH2]O)SC | 44.8 ± 2.1
BC(=N)OC(=C)C#C | C#CC(=C)O[BH2-]C#[NH+] | 7.4 ± 0.6
S=C=C1C=CO1 | [S-]C1=C=[O+]C=C1 | 40.9 ± 0.4
C=C1CCONS1 | C=C1CCOS1=N | 39.3 ± 2.1